Computed reactions, easiest found (gas phase, no zero-point energy; closed-shell steps only; machine-learned potential)

CCC1COCCO1

| product | barrier (kJ/mol) | reaction energy (kJ/mol) |
|---|---|---|
| C/C=C/COCCO | 310 ± 1 | 56 ± 1 |
| C=COCC(O)CC | 355 ± 1 | 32 ± 1 |
| CC/C=C/OCCO | 368 ± 1 | 42 ± 1 |
| C=COC(CC)CO | 376 ± 1 | 39 ± 1 |
| CCC(C)OCC=O | 388 ± 8 | 13 ± 1 |